Ring opening: 13 computed examples (gas phase, electronic energies; closed-shell steps only; from a machine-learned potential)

reaction energy, barrier in kJ/mol
O/C=C1\COSSC1 → O/C=C(/C[S-])C[O+]=S: 237 ± 9, 246 ± 9
[NH2+]=C=C1C/C1=C\[S-] → C=C(C#CN)C=S: -168 ± 2, 34 ± 2
S=C(Cl)C1C=NC1(Cl)Cl → S=C(Cl)/C=C/N=C(Cl)Cl: -62 ± 3, 120 ± 3
C=C(O)C1(Cl)SCN1C → C=C(O)/C(Cl)=[N+](/C)C[S-]: 70 ± 3, 124 ± 3
CC1(C(N)=S)C=CC1 → C=C/C=C(/C)C(N)=S: -47 ± 2, 136 ± 2
CC1=C[C@@H](S[C@H](O)C(C)C)C1 → C=C(C)/C=C/SC(O)C(C)C: -45 ± 3, 144 ± 3
FC1=CC[C@@H]2O[C@H]12 → FC1=CCC=[O+][CH-]1: 109 ± 2, 214 ± 9
C=C1N2[C]OC12F → C=[C-][N+]1=C(F)O[C]1: 134 ± 9, 197 ± 9
Nc1no[nH][nH]o1 → N=[NH+]O/N=C(/N)[O-]: 11 ± 2, 56 ± 2
CCC1=C(C#N)C(C)C1 → C=C(CC)/C(C#N)=C/C: -28 ± 3, 146 ± 3
CC1=C=NC(=O)C(C)B1 → C/C(=[BH-]/C(C)C#[O+])C#N: 24 ± 3, 39 ± 3
COC1=C(C)C(N)C1 → C=C(OC)/C(C)=C/N: -47 ± 2, 113 ± 2
CN1C[C@@H]2C=C[C@@H]21 → CN1C=CC=CC1: -170 ± 2, 141 ± 9